Loss of carbon dioxide, calculated barrier and reaction energy (gas phase, electronic energies; products apart; closed-shell steps only; machine-learned potential)

barrier, reaction energy in kcal/mol
O=C(O)C(CF)C(=O)O → O=C(O)CCF.O=C=O: 73.8 ± 0.6, -9.1 ± 0.6
CC(=O)NC(CCC#N)C(=O)O → CC(=O)NCCCC#N.O=C=O: 53.1 ± 0.8, -4.5 ± 0.8
CCC(CSC)C(=O)O → CCCCSC.O=C=O: 76.8 ± 0.6, -5.0 ± 0.6
CCCC(C(=O)O)c1ccc(Cl)cc1 → CCCCc1ccc(Cl)cc1.O=C=O: 76.2 ± 1.0, -4.8 ± 1.0
CCCC(O)C(=O)O → CCCCO.O=C=O: 82.3 ± 0.3, -1.6 ± 0.3
CC#CCC(C(=O)O)[Si](C)(C)C → C/C=C1\CC1[Si](C)(C)C.O=C=O: 61.6 ± 0.9, +2.2 ± 0.8